CC/C=C/N(C)C with 6 partners: lowest computed barriers found (gas phase, electronic energies; relative to separate molecules; from a machine-learned potential, ±3 kJ/mol)

| partner | products | barrier (kJ/mol) | reaction energy (kJ/mol) |
|---|---|---|---|
| dimethylborane | CCC(CN(C)C)B(C)C | 1 | -117 |
| nitrone | CC[C@@H]1ON(C)C[C@H]1N(C)C | 97 | -115 |
| furan | CC[C@@H]1[C@@H](N(C)C)[C@@H]2C=C[C@H]1O2 | 122 | -31 |
| ethanol | CCCC(OCC)N(C)C | 152 | -68 |
| hydrogen cyanide | C/C=C\C(C=N)N(C)C | 161 | -18 |
| silane | CCC[CH-][N+](C)(C)[SiH3] | 176 | 157 |